Isomers by computed energy, kcal/mol (gas phase, electronic energies; best shapes found; ±0.6 kcal/mol)

isomer,energy
CC(=S)c1[nH]c[nH+]c1[O-],0.0
N=CNC1=C(S)CC1=O,27.4
CC(=S)C(=C=O)NC=N,32.8

---

isomer,energy
C#C/N=C(/COC)C(=O)Br,0.0
Br[C@]12OCC=C=N[C@H]1CO2,1.3
COC1=C(N=C=CBr)CO1,12.6
C#C/N=C1/COC1(Br)OC,16.1

---

isomer,energy
NCCO/C=C1/CCOC1=O,0.0
C#CCCOC(=O)OCCN,16.9
NCCOC1OC=C=CCO1,59.2

---

isomer,energy
C=C1SC1(C)CF,0.0
C#CC(C)(F)CS,10.0
CC(=C=CS)CF,10.1
C#CC(C)(S)CF,12.8
C#CC(CF)CS,13.9
CC1(S)C/C1=C\F,16.1